[R]C(=C)COC=CBr ([3,3] sigmatropic shift): calculated barriers for 6 substituents R (electronic energies, gas phase; lowest routes found; ±0.7 kcal/mol)

R = aminomethyl: C=C(CN)CO/C=C/Br → C=C(CN)CC(Br)C=O

R,barrier / kcal/mol,reaction energy / kcal/mol
cyclopropyl,29,-20
H,30,-20
dihydroxyboryl,29,-19
silyl,29,-19
methoxycarbonyl,26,-21
aminomethyl,34,-20